Calculated reactions, lowest barriers found (gas phase, no zero-point energy; reactants and products apart; machine-learned potential)

{"reactant": "CS(=O)(=O)/C=C/O.c1cc[nH]c1", "reactions_kj_mol": [{"product": "CS(=O)(=O)[C@H]1[C@H](O)[C@@H]2C=C[C@H]1N2", "barrier": 89, "reaction_energy": -20, "error": 4, "type": "[4+2] cycloaddition"}, {"product": "CS1(=O)=CC(O)C2C=CNC2O1", "barrier": 181, "reaction_energy": 149, "error": 4, "type": "[4+2] cycloaddition"}, {"product": "CS1(=O)=CC(O)C2NC=CC2O1", "barrier": 191, "reaction_energy": 154, "error": 4, "type": "[4+2] cycloaddition"}, {"product": "C=S(=O)(/C=C/O)OC1C=CNC1", "barrier": 304, "reaction_energy": 235, "error": 4, "type": "addition"}, {"product": "CS(=O)(=CCO)Oc1cc[nH]c1", "barrier": 425, "reaction_energy": 135, "error": 4, "type": "addition"}]}

* * *

{"reactant": "Cc1c[nH][nH]c2c([nH]1)CON2", "reactions_kj_mol": [{"product": "C/C(C=N)=[NH+]/[C-]1CONC1=N", "barrier": 43, "reaction_energy": -23, "error": 3, "type": "ring opening"}, {"product": "CC1=CNNC(=N)C2(CO2)N1", "barrier": 108, "reaction_energy": -119, "error": 4, "type": "[1,3] shift of a group"}, {"product": "Cc1c[nH][n-]c2c([nH]1)CO[NH2+]2", "barrier": 225, "reaction_energy": 137, "error": 3, "type": "hydrogen shift"}]}

* * *

{"reactant": "CC(=O)O/C=C/O.NO", "reactions_kj_mol": [{"product": "CC(O)(NO)O/C=C/O", "barrier": 162, "reaction_energy": -11, "error": 3, "type": "addition"}, {"product": "CC(=O)OC(CO)NO", "barrier": 215, "reaction_energy": -106, "error": 3, "type": "addition"}, {"product": "CC(=O)OC(CO)ON", "barrier": 247, "reaction_energy": -96, "error": 3, "type": "addition"}]}

* * *

{"reactant": "C=C(S)NO.FC(Cl)=C1CC1", "reactions_kj_mol": [{"product": "ONC(=S)CC(F)(Cl)C1CC1", "barrier": 93, "reaction_energy": -249, "error": 3, "type": "addition"}, {"product": "O/N=C(\\S)CC(F)(Cl)C1CC1", "barrier": 98, "reaction_energy": -236, "error": 3, "type": "addition"}, {"product": "O/N=C(/S)CC(F)(Cl)C1CC1", "barrier": 117, "reaction_energy": -224, "error": 3, "type": "addition"}, {"product": "C=C(NO)SC1(C(F)Cl)CC1", "barrier": 224, "reaction_energy": -156, "error": 9, "type": "addition"}]}

* * *

{"reactant": "CS/C=C/O.[SiH4]", "reactions_kj_mol": [{"product": "CS/C=C/O[SiH3].[H][H]", "barrier": 175, "reaction_energy": -62, "error": 2}, {"product": "CSC([SiH3])CO", "barrier": 235, "reaction_energy": -112, "error": 2, "type": "addition"}, {"product": "CS/C([SiH3])=C/O.[H][H]", "barrier": 301, "reaction_energy": 6, "error": 2}, {"product": "CS/C=C(/O)[SiH3].[H][H]", "barrier": 316, "reaction_energy": 38, "error": 2}, {"product": "O/C=C/SC[SiH3].[H][H]", "barrier": 337, "reaction_energy": 28, "error": 2}]}

* * *

{"reactant": "C=[N+]=[N-].CS/C=C\\O", "reactions_kj_mol": [{"product": "CS[C@H]1CN=N[C@H]1O", "barrier": 77, "reaction_energy": -136, "error": 2, "type": "[3+2] cycloaddition"}, {"product": "CS[C@H]1N=NC[C@H]1O", "barrier": 82, "reaction_energy": -130, "error": 2, "type": "[3+2] cycloaddition"}, {"product": "CSC(C=O)[N+](C)=[N-]", "barrier": 111, "reaction_energy": 23, "error": 2, "type": "addition"}, {"product": "C=N/N=S(C)/C=C\\O", "barrier": 115, "reaction_energy": 71, "error": 2, "type": "addition"}, {"product": "CS[C@H]1C[C@H]1O.N#N", "barrier": 125, "reaction_energy": -243, "error": 2}, {"product": "C=NN1[C@@H](O)[C@H]1SC", "barrier": 132, "reaction_energy": -9, "error": 2, "type": "[2+1] cycloaddition"}]}

* * *

{"reactant": "O/C=C\\S.c1ccoc1", "reactions_kj_mol": [{"product": "O[C@H]1[C@@H](S)[C@H]2C=C[C@@H]1O2", "barrier": 118, "reaction_energy": -34, "error": 3, "type": "[4+2] cycloaddition"}, {"product": "O[C@H]1[C@@H](S)[C@@H]2C=C[C@H]1O2", "barrier": 119, "reaction_energy": -32, "error": 3, "type": "[4+2] cycloaddition"}, {"product": "O[C@H](C=S)[C@@H]1CC=CO1", "barrier": 120, "reaction_energy": -26, "error": 3, "type": "addition"}, {"product": "O=C[C@H](S)[C@@H]1C=COC1", "barrier": 145, "reaction_energy": -36, "error": 3, "type": "addition"}, {"product": "O/C(=C\\S)C1C=CCO1", "barrier": 227, "reaction_energy": -28, "error": 3, "type": "addition"}]}

* * *

{"reactant": "Cn1[nH]c(=O)sc1=O", "reactions_kj_mol": [{"product": "Cn1nc(O)sc1=O", "barrier": 204, "reaction_energy": 3, "error": 2, "type": "[1,3] hydrogen shift"}, {"product": "CN(N=C=O)C(=O)S", "barrier": 265, "reaction_energy": 77, "error": 2}, {"product": "COc1n[nH]c(=O)s1", "barrier": 296, "reaction_energy": 36, "error": 2, "type": "[1,3] shift of a group"}, {"product": "CN(N=C=O)C(O)=S", "barrier": 318, "reaction_energy": 80, "error": 2}, {"product": "C=NC(=O)SC(=N)O", "barrier": 334, "reaction_energy": 44, "error": 3}, {"product": "C=NC(=O)SC(N)=O", "barrier": 361, "reaction_energy": -5, "error": 9}]}